Computed reactions, easiest found (gas phase, electronic energies; reactants and products apart; closed-shell steps only)

# CC1CCP1C#N
  C=CCCPC#N   energy change 8.4 ± 0.5 kcal/mol, barrier 52.8 ± 2.1 kcal/mol
  C=CCCP=C=N   energy change 29.3 ± 0.5 kcal/mol, barrier 53.4 ± 0.5 kcal/mol
  C/C=P\C#N.C=C   energy change 31.2 ± 0.5 kcal/mol, barrier 70.1 ± 2.1 kcal/mol  (retro-[2+2] cycloaddition)


# C=C(C)C(C)(O)C(O)=S
  C=C(C)C(C)(O)C(=O)S   energy change -2.6 ± 0.6 kcal/mol, barrier 30.0 ± 0.6 kcal/mol  ([1,3] hydrogen shift)
  C=C1C[C@@](O)(S)[C@@]1(C)O   energy change 15.5 ± 0.6 kcal/mol, barrier 59.2 ± 0.6 kcal/mol
  C=C(C)C1(C)OC1=S.O   energy change 31.7 ± 0.6 kcal/mol, barrier 69.2 ± 0.7 kcal/mol  (loss of water)
  C=C(C)C(C)=O.O.[C-]#[S+]   energy change 51.0 ± 0.6 kcal/mol, barrier 71.1 ± 0.6 kcal/mol


# CB1CC1.CC1CP1CCl
  CCB(C)[C@@H](Cl)P1C[C@H]1C   energy change -45.5 ± 0.7 kcal/mol, barrier 15.6 ± 0.7 kcal/mol


# C=CC/C(=C/CC)CC
  C/C=C/[C@@]1(CC)C[C@H]1C   energy change 2.8 ± 0.4 kcal/mol, barrier 56.4 ± 0.4 kcal/mol
  C=CC.CCC#CCC   energy change 32.0 ± 0.4 kcal/mol, barrier 68.8 ± 0.4 kcal/mol  (loss of propene)
  C/C=C/C(=C/CC)CC   energy change -6.0 ± 0.4 kcal/mol, barrier 76.9 ± 0.4 kcal/mol  ([1,3] hydrogen shift)
  CC[C@@H]1CC=C[C@H]1CC   energy change -17.6 ± 0.4 kcal/mol, barrier 106.1 ± 0.4 kcal/mol
  C#C.CC/C=C(/C)CC   energy change 37.5 ± 0.4 kcal/mol, barrier 117.3 ± 0.4 kcal/mol  (loss of acetylene)


# CC(C)C(C)(C)C(=O)C(N)F
  CC(C)C(C)(C)[C@@]1(O)N[C@H]1F   energy change 27.2 ± 0.8 kcal/mol, barrier 68.0 ± 0.8 kcal/mol
  CC(C)C(C)(C)C(=O)[NH2+][CH-]F   energy change 69.4 ± 0.8 kcal/mol, barrier 72.7 ± 0.8 kcal/mol  ([1,2] shift of a group)
  CC(C)C(C)(C)/C(O)=C(/N)F   energy change 12.9 ± 0.8 kcal/mol, barrier 74.2 ± 0.8 kcal/mol  ([1,3] hydrogen shift)


# C=NOCCN
  C1CONCN1   energy change -2.7 ± 0.4 kcal/mol, barrier 56.4 ± 0.4 kcal/mol
  [CH]NOCCN   energy change 40.2 ± 0.4 kcal/mol, barrier 80.4 ± 0.4 kcal/mol  ([1,2] hydrogen shift)
  C=N.C=NOC   energy change 24.0 ± 0.4 kcal/mol, barrier 109.9 ± 0.4 kcal/mol


# C/C=C\S[SiH3].CPN(C)CS
  CC(CS[SiH3])P(C)N(C)CS   energy change -28.0 ± 0.8 kcal/mol, barrier 32.7 ± 0.8 kcal/mol  (addition)
  CC(CPN(C)CS)CS[SiH3]   energy change -22.2 ± 0.8 kcal/mol, barrier 89.8 ± 0.8 kcal/mol  (addition)


# C=CS[C@@]1(C)C[C@@H]1C
  C/C=C(\C)CCC=S   energy change -7.9 ± 0.6 kcal/mol, barrier 51.6 ± 0.6 kcal/mol
  C=C(C)C(C)CC=S   energy change -7.8 ± 0.6 kcal/mol, barrier 53.2 ± 0.6 kcal/mol
  CC1=C(C)C1.CC=S   energy change 42.5 ± 0.6 kcal/mol, barrier 58.0 ± 0.6 kcal/mol
  C=C1CC1C.CC=S   energy change 34.1 ± 0.6 kcal/mol, barrier 58.4 ± 0.6 kcal/mol
  CC1=CC1C.CC=S   energy change 45.4 ± 0.6 kcal/mol, barrier 62.7 ± 0.6 kcal/mol
  C=CS.CC1=CC1C   energy change 48.2 ± 0.6 kcal/mol, barrier 80.8 ± 0.6 kcal/mol
  C[C@H]1C[C@@]12CCCS2   energy change -16.1 ± 0.6 kcal/mol, barrier 101.0 ± 0.6 kcal/mol